Computed activation energies (gas phase, no zero-point energy; closed-shell steps only)

**N[C@@]12CC[C@@H](CC1)CS2**
* N=C1CCC(CS)CC1, barrier 48 ± 1 kcal/mol
* NC1=CCC(CS)CC1, barrier 49 ± 1 kcal/mol
* N[C@H]1CC[C@H]2CS[C@@H]1C2, barrier 74 ± 1 kcal/mol
* CCC1CCC(=N)SC1, barrier 100 ± 1 kcal/mol

**C=C[C@H]1[C@@H]2ON1[C@H]2C**
* C=CC(C=O)/N=C/C, barrier 20 ± 2 kcal/mol
* C=C/C=N/C(C)C=O, barrier 20 ± 2 kcal/mol

**C=C(C)[C@@H]1[C@H]2C[C@H]21**
* C=C/C=C/C(=C)C, barrier 35 ± 1 kcal/mol
* CC1=C[C@H]2C[C@@H]2C1, barrier 64 ± 1 kcal/mol

**C[C@H](Cl)[C@@H](N)C(C)(C)C**
* C=CC(N)C(C)(C)C.Cl, barrier 53 ± 1 kcal/mol
* CC(C=N)C(C)(C)C.Cl, barrier 56 ± 1 kcal/mol
* CC(C)C.CC(Cl)C=N, barrier 103 ± 1 kcal/mol
* C/C(Cl)=C/N.CC(C)C, barrier 108 ± 1 kcal/mol
* C.CC(C)(C)[C@@H]1N[C@H]1Cl, barrier 109 ± 2 kcal/mol

**CS[C@H]1[C@H]2[C@@H](c3ccccc3)[C@@H]12**
* CSC1C=C(c2ccccc2)C1, barrier 60 ± 1 kcal/mol

**CC(N)(CN(N)P)OC(=O)F**
* C=C(N)CN(N)P.O=C(O)F, barrier 24 ± 1 kcal/mol
* CC(N)(CN([NH3+])[PH-])OC(=O)F, barrier 51 ± 1 kcal/mol
* C/C(N)=C\N(N)P.O=C(O)F, barrier 74 ± 1 kcal/mol